Isomers by computed energy, kJ/mol (gas phase, electronic energies; best shapes found; ±1.4 kJ/mol)

isomer,energy
C#CC/C(C)=C/C=C,0
C#CCC(=C)C1CC1,44
C=C(C1C=C1)C1CC1,127